Computed barriers and reaction energies (gas phase, no zero-point energy; relative to separate molecules; products apart, ions in contact)

BrCC1C[S:2][CH2:3]1.FC1=[S+][CH-:1]C1>>FC1=[S+][C@@H:1]([CH2:3][C@H](CBr)C[S-:2])C1
broken S2–C3; formed C1–C3
barrier 42.8 ± 2.1 kcal/mol   reaction energy -18.8 ± 2.2 kcal/mol


C1(=[CH2:3])[O:4][PH:5]1.ClCO[c:1]1cnn[nH:2]1>>ClCO[C:1]1([PH:5]C([CH3:3])=[O:4])C=NN=[N:2]1
broken N2–H6, O4–P5; formed C1–P5, H6–C3
barrier 35.3 ± 0.8 kcal/mol   reaction energy -14.0 ± 0.8 kcal/mol

ClCO[c:1]1cn[n:2][nH]1.O1P[C:4]1=[CH2:3]>>ClCO[C@@:1]12C=N[N:2](N1)[CH2:3][C@:4]21OP1
formed C1–C4, N2–C3
barrier 37.2 ± 0.8 kcal/mol   reaction energy 1.6 ± 0.8 kcal/mol

ClCO[c:1]1[nH]nn[cH:2]1.O1C(=[CH2:3])[PH:4]1>>ClCO[C:1]1([CH2:3]C2=[P:4]O2)NN=N[CH2:2]1
broken P4–H5; formed C1–C3, C2–H5
barrier 47.5 ± 0.9 kcal/mol   reaction energy 3.5 ± 0.8 kcal/mol

ClCO[c:1]1cn[n:2][nH]1.O1PC1=[CH2:3]>>ClCO[C:1]1(/[CH:3]=C2\OP2)C=N[NH:2]N1
broken C3–H4; formed C1–C3, N2–H4
barrier 62.0 ± 0.9 kcal/mol   reaction energy 4.6 ± 0.8 kcal/mol


N/[CH:1]=C/[O:2][CH:3](C=[CH2:4])c1ccccc1>>N[CH:1](C=[O:2])[CH2:4]/C=[CH:3]/c1ccccc1
broken O2–C3; formed C1–C4
barrier 26.6 ± 0.9 kcal/mol   reaction energy -22.3 ± 0.9 kcal/mol

N/C=[CH:1]/[O:2][CH:3](C=[CH2:4])c1ccccc1>>C(=[CH:3]\c1ccccc1)/[CH3:4].NC=[C:1]=[O:2]
broken C1–H5, O2–C3; formed C4–H5
barrier 48.7 ± 0.9 kcal/mol   reaction energy 6.4 ± 0.9 kcal/mol

C=CC(O/[CH:1]=C/[NH2:2])c1ccccc1>>C=CC(O[CH2:1]C=[NH:2])c1ccccc1
broken N2–H3; formed C1–H3
barrier 65.4 ± 0.9 kcal/mol   reaction energy -2.4 ± 0.9 kcal/mol


NCCN[C:1]#C[O:2][CH2:3][SH:4]>>NCCN[CH:1]=C=[O:2].[CH2:3]=[S:4]
broken O2–C3, S4–H5; formed C1–H5
barrier 24.4 ± 0.6 kcal/mol   reaction energy -8.3 ± 0.6 kcal/mol

NCCNC#C[O:1][CH2:2]S>>NCCNC#C[O-:1].[SH+]=[CH2:2]
broken O1–C2
barrier 36.6 ± 2.1 kcal/mol   reaction energy 30.3 ± 2.1 kcal/mol

NCCNC#C[O:1][CH2:2][SH:3]>>NCCNC#C[OH:1].[CH2:2]=[S:3]
broken O1–C2, S3–H4; formed O1–H4
barrier 49.5 ± 0.6 kcal/mol   reaction energy 20.1 ± 0.6 kcal/mol

SCO[C:2]#CNCC[NH2:1]>>SCO[CH:2]1[C]NCC[NH:1]1
broken N1–H3; formed N1–C2, C2–H3
barrier 56.7 ± 0.7 kcal/mol   reaction energy -10.9 ± 0.6 kcal/mol